Computed activation energies (gas phase, electronic energies; machine-learned potential, ±0.6 kcal/mol)

NS(=O)(=O)Cc1ccccc1

| product | barrier (kcal/mol) |
|---|---|
| N=S(=O)(O)Cc1ccccc1 | 47.2 |
| C=C1C=CC=CC1.N=S(=O)=O | 69.3 |
| NS(=O)(O)=Cc1ccccc1 | 70.1 |
| O=S1(=O)CC2=CC=CCC2N1 | 83.8 |
| Cc1ccccc1.N=S(=O)=O | 87.0 |

* * *

CC(=O)CS(N)(=O)=O

| product | barrier (kcal/mol) |
|---|---|
| CC(=O)CS(=N)(=O)O | 49.4 |
| C=S(N)(=O)OC(C)=O | 56.7 |
| C/C(O)=C\S(N)(=O)=O | 63.7 |
| CC(=O)C=S(N)(=O)O | 64.3 |
| C/C(O)=C/S(N)(=O)=O | 64.7 |
| C=C=O.C=S(N)(=O)O | 71.9 |
| C=C(O)CS(N)(=O)=O | 72.2 |

* * *

NS(=O)(=O)C[N+](=O)[O-]

| product | barrier (kcal/mol) |
|---|---|
| N=S(=O)(O)C[N+](=O)[O-] | 50.9 |
| NS(=O)(=O)/C=[N+](/[O-])O | 61.1 |
| NS(=O)(=O)/C=[N+](\[O-])O | 63.4 |
| NS(=O)(=O)CON=O | 65.5 |